Ring opening, calculated barrier (gas phase, no zero-point energy; machine-learned potential)

barrier in eV
CC1=C(C(C)CCF)CO1 → C=C(C(C)=O)C(C)CCF: 1.31 ± 0.03
CN1SC(C)(O)C=C1F → C/C(O)=C/C(F)=[N+](/C)[S-]: 1.09 ± 0.03
N=C1C(=O)C2(Cl)CN12 → C=[N+]1C(=N)C([O-])=C1Cl: 2.33 ± 0.09
CC1(P)NCS1 → C/C(P)=[NH+]/C[S-]: 1.06 ± 0.02
NC1ON1C(=O)Cl → [NH2+]=CO/N=C(/[O-])Cl: 0.61 ± 0.02
NC1CN2OSN12 → NC1C[N-]O[S+]=N1: 0.60 ± 0.02
CP1CC=C1N → C=C/C(N)=P/C: 1.17 ± 0.02
CCOC1=CCO1 → C=CC(=O)OCC: 0.99 ± 0.01
CC1(F)NN1C(=O)F → C/C(F)=[NH+]\N=C(/[O-])F: 1.28 ± 0.02
CC[C@@H]1/C(=C\N)C(=N)[C@@H]1C → C/C=C([NH-])/C(C=[NH2+])=C\CC: 2.04 ± 0.09
CC1=NCC1 → C=NC(=C)C: 1.60 ± 0.02
N=C=C1OCS1 → C=[O+]C([S-])=C=N: 1.35 ± 0.09
O=C=C1OCN(S)O1 → O=C=C([O-])OCN=[SH+]: 0.24 ± 0.02
NC1=C=NNONC1O → N=[N+]=C=C(N)C(O)N[O-]: 0.73 ± 0.03
COC1=C(CO)CC1O → C=C(CO)/C(=C/O)OC: 1.23 ± 0.02
S=C=C1SNC1CCl → S=[NH+]C(C#C[S-])CCl: 1.40 ± 0.09
FCC1=C(Cl)SCC=N1 → C=C/N=C(/CF)C(=S)Cl: 1.64 ± 0.03